Computed reactions and their energies (electronic energies, gas phase; products apart; ±1.5 kJ/mol)

reaction, reaction energy (kJ/mol)
CC(=O)/C=C(\O)C(C)=O >> CC(=O)C(=O)/C=C(/C)O  0
CC(=O)/C=C(\O)C(C)=O >> CC(=O)C(O)=C=C(C)O  130
CC(=O)/C=C(\O)C(C)=O >> C.CC(=O)C(=O)C=C=O  86
CC(=O)/C=C(\O)C(C)=O >> C=C(O)/C=C(\O)C(C)=O  51